Lowest calculated barriers found (gas phase, no zero-point energy; relative to separate molecules; products apart, ions in contact; closed-shell steps only; from a machine-learned potential)

FC1NC=C1CBr

| product | reaction energy (kcal/mol) | barrier (kcal/mol) | kind |
|---|---|---|---|
| N=C/C(=C/F)CBr | -16.2 ± 0.5 | 25.1 ± 0.5 | ring opening |
| FC1=[NH+][CH-]C1CBr | 34.8 ± 0.5 | 64.5 ± 0.5 | [1,2] hydrogen shift |
| BrCC1=CN=C1.F | 42.5 ± 0.5 | 67.8 ± 0.5 | loss of hydrogen fluoride |

---

CC(C)C1CCN1

| product | reaction energy (kcal/mol) | barrier (kcal/mol) | kind |
|---|---|---|---|
| C=C.CC(C)C=N | 12.8 ± 0.5 | 58.1 ± 2.1 | retro-[2+2] cycloaddition |
| C=CC(C)C.C=N | 16.2 ± 0.5 | 60.0 ± 2.1 | retro-[2+2] cycloaddition |
| CC(C)=CCCN | -8.9 ± 0.5 | 73.2 ± 0.5 |  |
| C1=NCC1.CCC | 22.2 ± 0.5 | 106.6 ± 0.5 |  |

---

NC/C=C(/F)CN

| product | reaction energy (kcal/mol) | barrier (kcal/mol) | kind |
|---|---|---|---|
| C=C/C(F)=C/N.N | 5.5 ± 0.5 | 53.2 ± 0.5 | loss of ammonia |
| C=C(F)/C=C/N.N | 3.7 ± 0.5 | 63.7 ± 0.5 | loss of ammonia |
| N/C=C/C(F)CN | -6.8 ± 0.5 | 70.3 ± 0.5 | [1,3] hydrogen shift |
| C=C(F)C(N)CN | -3.2 ± 0.5 | 73.1 ± 2.1 | [1,3] shift of a group |
| F.NC=C=CCN | 23.4 ± 0.5 | 75.5 ± 0.5 | loss of hydrogen fluoride |
| NCCC1(F)CN1 | 7.2 ± 0.5 | 81.3 ± 0.5 |  |

---

C=C1CCC(C)(C=O)C1=S

| product | reaction energy (kcal/mol) | barrier (kcal/mol) | kind |
|---|---|---|---|
| CC1=COCC(=C=S)CC1 | 26.1 ± 0.7 | 56.4 ± 0.7 | [3,3] sigmatropic shift |
| C[C@]12CCC3=C1S[C@H]2OC3 | 56.3 ± 0.7 | 65.1 ± 0.7 |  |
| C=C1CCC(=C)C1=S.C=O | 31.4 ± 0.7 | 68.5 ± 0.8 | loss of formaldehyde |
| C=C1CC[C@]2(C=O)C[C@]12S | 10.6 ± 0.7 | 71.5 ± 2.1 |  |
| CC12CC=C(COC1)C2=S | 41.5 ± 0.7 | 80.0 ± 0.7 |  |

---

CC(=O)[C@H](C=[N+](C)C)[C@@H]1CO1

| product | reaction energy (kcal/mol) | barrier (kcal/mol) | kind |
|---|---|---|---|
| C/N=C/[C@@H](C(C)=O)[C@@H]1C[O+]1C | 29.9 ± 0.8 | 71.5 ± 0.8 | [1,5] shift of a group |
| C.C[N+]#C[C@@H](C(C)=O)[C@@H]1CO1 | 22.9 ± 0.8 | 105.0 ± 2.1 | loss of methane |

---

C=C=C(N)C#N.ClC1CC#[N+][N-]1

| product | reaction energy (kcal/mol) | barrier (kcal/mol) | kind |
|---|---|---|---|
| C=C(C(=[NH2+])C#N)C1=N[N-]C(Cl)C1 | -77.0 ± 2.2 | -3.5 ± 2.2 | addition |